Loss of hydrogen bromide, calculated reaction energy (electronic energies, gas phase; products apart; closed-shell steps only; ±0.7 kcal/mol)

reaction energy in kcal/mol
CCCC(Br)(NC)OC → Br.CC/C=C(/NC)OC: 25.4
C#CN[C@@H](Br)[C@@](N)(F)C=C → Br.C#C/N=C/C(N)(F)C=C: 20.5
C=C(C=O)ONC(C)(F)Br → Br.C=C(C=O)O/N=C(/C)F: 8.6
C[C@@H]1CC=C[C@H]1Br → Br.CC1C=CC=C1: 19.0
CN[C@@H](Cl)[C@](P)(Br)C#N → Br.CNC(Cl)C(=P)C#N: 12.8
CN[C@@H](CBr)[C@](N)(O)NOC → Br.C=C(NC)C(N)(O)NOC: 16.6